Isomers by computed energy, kcal/mol (gas phase, electronic energies; best shapes found; from a machine-learned potential)

O=CCC/C=C/CC(=O)O < O=CCC/C=C\CC(=O)O < C=CO[C@@H]1CC(=O)O[C@@H]1C < C=CC1CC(=O)OCCO1 < C=COC(C=C)CC(=O)O < C=CO[C@@H]1C=C(O)O[C@@H]1C < C=COC(C=C)C=C(O)O < C=C[C-](CC(=O)O)/[O+]=C\C
0.0, 1.2 ± 0.4, 5.6 ± 0.4, 16.2 ± 0.4, 16.8 ± 0.4, 29.4 ± 0.4, 41.8 ± 0.4, 56.1 ± 0.5

---

CCC1CC/C(=N\O)N(N)C1 < CCC1CC/C(=N/O)N(N)C1 < NN1C[C@H]2CC[C@]1(NO)CC2 < N[NH+]1CC2CCC1([N-]O)CC2
0.0, 4.8 ± 0.8, 5.1 ± 0.8, 53.7 ± 0.8

---

NN(O)/C(C=S)=C/F < ON1N[C@@H]2S[C@@]21CF < ON1NC(S)/C1=C\F
0.0, 9.7 ± 0.6, 13.7 ± 0.6

---

CC(=N)C=C=O < CC(=C=O)C=N < C[C@@]12N[C@@H]1C2=O < C[C]NC=C=O < CC12NC1=C2O
0.0, 3.0 ± 0.4, 44.6 ± 0.4, 53.3 ± 0.4, 76.0 ± 0.5

---

C=CC(C=O)CC=O < C=COC/C=C\C=O < C=CO/C=C/C=C\O < C=COCC=C=CO
0.0, 18.3 ± 0.3, 20.3 ± 0.3, 39.6 ± 0.3

---

C=C=C(C)C(/N=C1/CS1)OC < C=C=C(C)C(/N=C\C=S)OC < C=C=C(C)C(N=C=CS)OC
0.0, 0.8 ± 0.8, 6.4 ± 0.8